Computed reactions and their energies (gas phase, no zero-point energy; reactants and products apart; from a machine-learned potential, ±0.6 kcal/mol)

Reactions of ClCC1=CCO1.OC=C=C=CO
  O=CC(=C=CO)C1(CCl)CCO1   reaction energy -50.6 kcal/mol  (addition)
  O[C@H]1C#C[C@@H](O)[C@H]2CO[C@@]12CCl   reaction energy -21.6 kcal/mol  ([4+2] cycloaddition)
  O[C@H]1C#C[C@@H](O)[C@]2(CCl)OC[C@H]12   reaction energy -19.2 kcal/mol  ([4+2] cycloaddition)
  OC#C/C(=C\O)C1(CCl)CCO1   reaction energy -39.3 kcal/mol  (addition)

---

Reactions of C/N=C1/CC=CON1
  CN1C(=N)CC1C=O   reaction energy -32.5 kcal/mol  ([3,3] sigmatropic shift)
  CNC1=CC=CON1   reaction energy +4.3 kcal/mol  ([1,3] hydrogen shift)
  C=N[C@]12C[C@H]1CON2   reaction energy +16.4 kcal/mol

---

Reactions of OC[C@]1([SiH2]O)C2=C[C@@H]21
  O[SiH2][C@]12C=C[C@H]1OC2   reaction energy -35.1 kcal/mol
  C=O.O[SiH2]C1=C2CC21   reaction energy +16.1 kcal/mol  (loss of formaldehyde)
  OCC([SiH2]O)=C1C=C1   reaction energy -23.8 kcal/mol  (ring opening)
  O[SiH2][C@]12CO[C@@H]3[C@H]1[C@@H]32   reaction energy -41.0 kcal/mol